Easiest reactions found, calculated (electronic energies, gas phase; relative to separate molecules)

Reactant: C=CO.N=COc1ccccc1
Product: N=CO[C@]12C=C[C@H](C=C1)C[C@@H]2O
Barrier: 37.1 ± 0.9 kcal/mol
Reaction energy: 2.3 ± 0.9 kcal/mol

Reactant: C=CO.N=COc1ccccc1
Product: N=COC1=CCC(CC=O)C=C1
Barrier: 46.3 ± 0.8 kcal/mol
Reaction energy: 1.5 ± 0.9 kcal/mol

Reactant: C=CO.N=COc1ccccc1
Product: N=COC1(CC=O)C=CC=CC1
Barrier: 48.5 ± 0.9 kcal/mol
Reaction energy: 1.1 ± 0.8 kcal/mol

Reactant: C=CO.N=COc1ccccc1
Product: C=C(O)C1C=CCC=C1OC=N
Barrier: 62.0 ± 0.8 kcal/mol
Reaction energy: 4.6 ± 0.9 kcal/mol

Reactant: C=C(C)C=N.C=CO
Product: CC(C=N)CCC=O
Barrier: 27.7 ± 0.6 kcal/mol
Reaction energy: -26.7 ± 0.6 kcal/mol

Reactant: C=C(C)C=N.C=CO
Product: CC(C)(C=N)CC=O
Barrier: 30.5 ± 0.6 kcal/mol
Reaction energy: -28.2 ± 0.6 kcal/mol

Reactant: C=C(C)C=N.C=CO
Product: C=C(C)CNCC=O
Barrier: 45.3 ± 0.6 kcal/mol
Reaction energy: -15.7 ± 0.6 kcal/mol

Reactant: C=CO.N=CF
Product: NC(F)CC=O
Barrier: 22.3 ± 0.4 kcal/mol
Reaction energy: -27.8 ± 0.4 kcal/mol

Reactant: C=CO.N=CF
Product: O=CCNCF
Barrier: 47.0 ± 0.4 kcal/mol
Reaction energy: -17.4 ± 0.4 kcal/mol

Reactant: C=CO.N=CF
Product: N=CCC(O)F
Barrier: 47.4 ± 0.4 kcal/mol
Reaction energy: -23.5 ± 0.4 kcal/mol

Reactant: C=CO.N=CF
Product: N=CC(O)CF
Barrier: 66.4 ± 0.4 kcal/mol
Reaction energy: -13.7 ± 0.4 kcal/mol